Easiest reactions found, calculated (gas phase, no zero-point energy; products apart, ions in contact; closed-shell steps only; from a machine-learned potential)

reaction, barrier, reaction energy (kcal/mol)
CC(=C=O)OC(=S)C(C)C>>CC(C)=C([S-])/[O+]=C(/C)C=O  41.4 ± 0.7  27.7 ± 2.1
CC(=C=O)OC(=S)C(C)C>>CC(=O)C(=O)C(=S)C(C)C  46.8 ± 2.1  -18.1 ± 0.7
CC(=C=O)OC(=S)C(C)C>>C=C=C=O.CC(C)C(=O)S  53.4 ± 0.7  18.4 ± 0.7
CC(=C=O)OC(=S)C(C)C>>C[C@@H]1CC(=O)[C@@H](C)OC1=S  61.8 ± 0.7  -29.3 ± 0.7
C=C1C(N)=NNC1O>>C=C(C=O)/C(N)=N\N  39.1 ± 0.6  10.3 ± 0.6
C=C1C(N)=NNC1O>>C=C1C=NN=C1N.O  54.9 ± 0.7  10.3 ± 0.6
C=C1C(N)=NNC1O>>C/C(C=O)=C(\N)N=N  57.7 ± 0.7  7.7 ± 0.6
C=C1C(N)=NNC1O>>C=C1C(=N)NNC1O  62.5 ± 0.6  10.3 ± 0.6
C=C1C(N)=NNC1O>>C=C(C=O)C(N)N=N  68.1 ± 0.6  21.8 ± 0.6
C/C(P)=N/[C@@H]1C[C@H]1C>>CC(=P)/N=C/C(C)C  40.0 ± 0.6  -11.7 ± 0.6
C/C(P)=N/[C@@H]1C[C@H]1C>>CCC/C=N/C(C)=P  40.7 ± 0.6  -10.4 ± 0.6
C/C(P)=N/[C@@H]1C[C@H]1C>>C=C(P)N[C@@H]1C[C@H]1C  65.4 ± 0.6  3.5 ± 0.6
C/C(P)=N/[C@@H]1C[C@H]1C>>C=C(P)/N=C/C(C)C  81.2 ± 0.6  -6.5 ± 0.6
C/C(P)=N/[C@@H]1C[C@H]1C>>C=C(P)/N=C/CCC  83.9 ± 0.6  -5.1 ± 0.6
[O-]OCC1CCC1>>OOCC1[CH-]CC1  30.1 ± 0.3  28.7 ± 0.3
[O-]OCC1CCC1>>O=CC1CCC1.[OH-]  30.4 ± 0.3  -37.7 ± 0.3
[O-]OCC1CCC1>>[CH2-]CC1COOC1  40.0 ± 0.3  20.0 ± 0.3
[O-]OCC1CCC1>>[O-][C@@H]1CC[C@@H]1CO  43.6 ± 2.1  -72.1 ± 0.3
[O-]OCC1CCC1>>C=CCCCO[O-]  56.4 ± 0.3  -5.4 ± 0.3
[O-]OCC1CCC1>>C=C.C=CCO[O-]  68.3 ± 2.0  14.8 ± 0.3
CC/C=C/C(C)(CC)CC>>C=C.CCC/C=C(\C)CC  59.8 ± 0.4  25.8 ± 0.4
CC/C=C/C(C)(CC)CC>>C=C.CCC/C=C(/C)CC  62.0 ± 0.4  25.6 ± 0.4
CC/C=C/C(C)(CC)CC>>CCC[C@@H]1CC[C@]1(C)CC  101.6 ± 0.4  3.4 ± 0.4
CC/C(C)=C/OCO>>C=O.CCC(C)C=O  36.8 ± 0.3  7.8 ± 0.3
CC/C(C)=C/OCO>>C=O.CC/C(C)=C/O  48.9 ± 0.3  15.1 ± 0.3
CCCN[C@@H](N)[C@@H](C)O>>CC(O)C=N.CCCN  50.2 ± 0.6  17.3 ± 0.6
CCCN[C@@H](N)[C@@H](C)O>>CCC/N=C/C(C)O.N  55.2 ± 0.6  10.6 ± 0.6
CCCN[C@@H](N)[C@@H](C)O>>C=CC(N)NCCC.O  74.9 ± 0.6  19.8 ± 0.6
CCCN[C@@H](N)[C@@H](C)O>>C.CCCNC(N)C=O  92.2 ± 0.7  14.6 ± 0.6
CCCN[C@@H](N)[C@@H](C)O>>CC=O.CCCNCN  95.4 ± 0.7  19.4 ± 0.6
CNC1SC1(C)C>>C/N=C/C(C)(C)S  24.8 ± 0.5  -0.1 ± 0.5
CNC1SC1(C)C>>CNC(C)C(C)=S  48.1 ± 0.5  4.3 ± 0.5
CNC1SC1(C)C>>CNC(S)=C(C)C  57.4 ± 2.1  5.3 ± 0.5
CNC1SC1(C)C>>C=C(C)C(S)NC  57.8 ± 0.5  8.5 ± 0.5
S=C1C=CSCC1>>SC1=CCSC=C1  56.4 ± 0.5  7.0 ± 0.5
S=C1C=CSCC1>>[S-]C1=CC[SH+]C=C1  65.0 ± 0.5  59.6 ± 0.5
S=C1C=CSCC1>>SC1=C=CSCC1  65.7 ± 0.5  40.5 ± 0.5
S=C1C=CSCC1>>C=C.S=C=CC=S  68.2 ± 0.5  50.8 ± 0.5
S=C1C=CSCC1>>C1=C2CCSC1S2  75.6 ± 0.5  53.5 ± 0.5
S=C1C=CSCC1>>C1=C2SC2CSC1  82.1 ± 2.1  24.7 ± 0.5
S=C1C=CSCC1>>[S-]C1=CC[S+]=CC1  82.6 ± 2.1  49.8 ± 2.1
S=C1C=CSCC1>>C=CC(=S)CC=S  89.4 ± 0.5  25.8 ± 0.5
CCC/C=C/CC(F)C1C=C1>>CCC/C=C/C=C/C1C=C1.F  57.8 ± 0.8  8.6 ± 0.8
COC([O-])C#N>>COC=O.[C-]#N  3.8 ± 0.4  -3.6 ± 0.4
[O-]OCc1ccco1>>OOCc1[c-]cco1  15.2 ± 0.3  13.0 ± 0.3
[O-]OCc1ccco1>>C1=CC2OOC[C-]2O1  23.7 ± 0.3  22.8 ± 0.3
[O-]OCc1ccco1>>[O-]C(O)c1ccco1  23.8 ± 0.3  -71.9 ± 0.3
[O-]OCc1ccco1>>O=Cc1ccco1.[OH-]  23.8 ± 0.3  -59.4 ± 0.3
[O-]OCc1ccco1>>C1OO1.[c-]1ccco1  48.9 ± 0.3  41.3 ± 0.4
[O-]OCc1ccco1>>OOCc1cc[c-]o1  65.2 ± 0.3  15.3 ± 0.4
[O-]OCc1ccco1>>OOCc1c[c-]co1  73.1 ± 0.3  21.1 ± 0.3